Calculated start, saddle point and product (gas phase, no zero-point energy; from a machine-learned potential, ±0.02 eV)

OC1CONCN1 → NCNOCC=O

Reactant (Å):
O 0.397 -1.865 0.768
C -0.328 -1.096 -0.161
C 0.667 -0.532 -1.168
O 1.417 0.529 -0.612
N 0.463 1.562 -0.277
C -0.241 1.067 0.902
N -1.077 -0.062 0.540
H -0.199 -2.036 1.501
H -1.058 -1.712 -0.695
H 0.126 -0.175 -2.048
H 1.388 -1.296 -1.450
H 1.074 2.327 -0.010
H 0.461 0.743 1.671
H -0.865 1.872 1.285
H -1.832 0.259 -0.054

Transition state (Å), 1.88 eV above it:
O 0.211 -2.013 0.695
C -0.249 -1.220 -0.289
C 0.755 -0.542 -1.221
O 1.437 0.540 -0.608
N 0.422 1.493 -0.248
C -0.149 0.983 0.977
N -0.964 -0.194 0.639
H -0.685 -1.124 1.319
H -1.056 -1.648 -0.911
H 0.252 -0.183 -2.123
H 1.521 -1.271 -1.475
H 0.966 2.324 -0.043
H 0.620 0.649 1.674
H -0.776 1.746 1.433
H -1.913 0.048 0.374

Product (Å), at +0.50 eV:
O 0.498 -2.143 0.543
C 0.290 -1.900 -0.617
C 0.708 -0.645 -1.342
O 1.362 0.289 -0.527
N 0.475 1.368 -0.190
C -0.176 1.071 1.082
N -1.347 0.250 0.857
H -1.464 -0.435 1.586
H -0.226 -2.631 -1.269
H -0.172 -0.201 -1.811
H 1.401 -0.952 -2.134
H 1.134 2.124 -0.039
H 0.510 0.540 1.743
H -0.413 2.046 1.522
H -2.187 0.804 0.786

Changing bonds at start, saddle and product (Å; atoms numbered as listed): O1-H8 0.96, 1.41, 2.80; C2-N7 1.46, 1.56, 3.08; N7-H8 2.36, 1.19, 1.01